Lowest calculated barriers found (gas phase, electronic energies; reactants and products apart; closed-shell steps only)

reaction, barrier, reaction energy (kcal/mol)
N#CC(N)=S.OCC1(S)C=C1>>NC(=S)OCC1(S)C=C1.[C-]#[NH+],64.1 ± 0.8,9.2 ± 0.8
CC1=C(C=S)C1.NOC(O)C=O>>C[C@@H]1C/C1=C/SC(=O)[C@H](O)ON,26.1 ± 0.8,-42.0 ± 0.8
CC1=C(C=S)C1.NOC(O)C=O>>CC1=C[C@@]1(C=S)[C@H](O)[C@H](O)ON,28.6 ± 0.8,-19.2 ± 0.8
CC1=C(C=S)C1.NOC(O)C=O>>C[C@@]1([C@@H](O)[C@@H](O)ON)CC1=C=S,34.7 ± 0.8,-34.8 ± 0.8
C=C/C=C\[N+](=O)OCOC>>C=CC=C=[N+](O)OCOC,73.0 ± 0.7,22.8 ± 0.7
C=C=C(C)P1CC1>>C=C1CCP=C1C,49.4 ± 0.5,-34.6 ± 0.5
C=C=C(C)P1CC1>>C1=PC1.CC#CC,49.5 ± 0.5,36.9 ± 0.5
C=C=C(C)P1CC1>>C=C/P=C(/C)C=C,53.4 ± 0.5,-11.0 ± 0.5
C=C=C(C)P1CC1>>C=C1P2CCC12C,59.9 ± 2.1,-7.5 ± 0.5
C=C=C(C)P1CC1>>C=C=C(C)/P=C\C,63.0 ± 0.5,2.1 ± 0.5
C=C=C(C)P1CC1>>C#C/C(C)=P\CC,71.7 ± 2.1,0.8 ± 0.5
S=CC1C=CC1>>C=C/C=C\C=S,27.6 ± 0.4,-15.2 ± 0.4
S=CC1C=CC1>>C=C/C=C/C=S,28.3 ± 0.4,-17.2 ± 0.4
S=CC1C=CC1>>S[C@H]1[C@H]2C=C[C@@H]12,51.6 ± 0.4,20.3 ± 0.4
CC1(C)CNC1.FCOOBr>>CC(C)(Br)CNCOOCF,51.3 ± 2.1,-63.0 ± 0.8
NC1CN=CN(O)C1>>C=CN.C=N/C=N/O,55.5 ± 0.6,31.7 ± 0.6
NC1CN=CN(O)C1>>NC1C=NC=NC1.O,57.8 ± 2.1,-21.1 ± 0.6
NC1CN=CN(O)C1>>ON1C[C@@H]2CN[C@H]1N2,62.1 ± 0.7,3.7 ± 0.6
NC1CN=CN(O)C1>>C=NCN(O)CC=N,68.2 ± 0.6,24.3 ± 0.6
NC1CN=CN(O)C1>>N[C@@H]1CN[C@H]2ON2C1,78.0 ± 0.6,12.2 ± 0.6
NC1CN=CN(O)C1>>NC1CN=CN1CO,80.5 ± 0.6,-33.4 ± 0.6
N=C1CC=CN1.O[C@@]1(Cl)C[C@H]1F>>N=C1CC[C@H](O[C@@]2(Cl)C[C@H]2F)N1,26.4 ± 0.8,-19.6 ± 0.8